Loss of isocyanic acid, calculated reaction energy and barrier (gas phase, electronic energies; products apart; closed-shell steps only; from a machine-learned potential, ±0.6 kcal/mol)

reaction energy, barrier in kcal/mol
NC(=O)CC(Cl)c1cccs1>>CC(Cl)c1cccs1.N=C=O  15.5  86.5
C[C@@H](N)O[C@](C)(N)CC(N)=O>>CC(N)OC(C)(C)N.N=C=O  17.4  91.5
CNPSC(N)=O>>CNPS.N=C=O  13.4  49.7
NC(=O)CC(Cl)CO>>CC(Cl)CO.N=C=O  17.5  88.2
C=CCC(Cl)CC(N)=O>>C=CCC(C)Cl.N=C=O  15.6  86.5
NC(=O)CC1OCC1=O>>CC1OCC1=O.N=C=O  14.8  85.7